Computed reactions and barriers (gas phase, electronic energies; relative to separate molecules; ±4 kJ/mol)

O=[C:1]=[C:2]=CN1NO1.OC(Br)[C:4](S)=[CH2:3] → O=[C:1]1/[C:2](=C\N2NO2)[C@:4](S)([C@@H](O)Br)[CH2:3]1 ([2+2] cycloaddition): formed C1–C3, C2–C4; activation energy 97 kJ/mol, ΔE -159 kJ/mol